Calculated barriers (gas phase, electronic energies; relative to separate molecules)

C=C/C=C/OC.CC(C)(C)C=N
* COC/C=C\CC(=N)C(C)(C)C, Ea = 1.95 ± 0.09 eV
* C=C/C(=C/OC)C(N)C(C)(C)C, Ea = 2.91 ± 0.04 eV
* COC/C=C/C/N=C/C(C)(C)C, Ea = 2.92 ± 0.04 eV
* C=CCC(CC(C)(C)C=N)OC, Ea = 3.97 ± 0.04 eV
CC(=O)OC=N.c1ccncc1
* CC(=O)O[C@H]1N[C@@H]2C=C[C@H]1C=N2, Ea = 1.78 ± 0.04 eV
* CC(=O)OC(=N)C1C=CCN=C1, Ea = 2.67 ± 0.04 eV
COCC=N.NN
* COCC(N)NN, Ea = 1.69 ± 0.02 eV
* CNN.N=CCO, Ea = 3.24 ± 0.02 eV
C=N[C@H](N)CS[C@H](C)O
* C=NC(N)CS.CC=O, Ea = 2.25 ± 0.03 eV
* C=N.CC(O)SCC=N, Ea = 2.73 ± 0.03 eV
* C=CSCC(N)N=C.O, Ea = 3.10 ± 0.03 eV
* C=N[C@](C)(N)S[C@H](C)O, Ea = 3.42 ± 0.03 eV